Isomers, calculated energies in kJ/mol (gas phase, electronic energies; best shapes found; machine-learned potential, ±3 kJ/mol)

isomer,energy
C[SiH2]C(=C\O)/N=C(/C)S,0
C[SiH2]/C(CO)=N/C(C)=S,8
C[SiH2]C1(NC(C)=S)CO1,34
C=C(/N=C(/C)SO)[SiH2]C,50
C[SiH2]C1(/N=C(/C)S)CO1,65